Computed reactions and their energies (electronic energies, gas phase; products apart; closed-shell steps only)

From CC#CC#C/C(F)=C/CC

| product | reaction energy (kcal/mol) |
|---|---|
| CC#CC1=C2[C@H](CC)[C@@]12F | +39.3 ± 0.7 |
| CC#CC=C=C(F)C1CC1 | +14.3 ± 0.7 |

From C/C(S)=C\Cl

| product | reaction energy (kcal/mol) |
|---|---|
| CC(=S)CCl | -1.8 ± 0.3 |
| C[C@H]1S[C@H]1Cl | 0.0 ± 0.3 |
| C.S=C=CCl | +28.3 ± 0.3 |